Calculated reactions, lowest barriers found (gas phase, electronic energies; reactants and products apart; from a machine-learned potential, ±0.4 kcal/mol)

**CBC.CBr**

| product | reaction energy (kcal/mol) | barrier (kcal/mol) | kind |
|---|---|---|---|
| CB(C)CBr.[H][H] | 0.2 | 28.4 |  |
| C.CB(C)Br | -38.8 | 62.0 |  |
| C.CCBBr | -23.4 | 63.4 |  |

* * *

**CBC.COCBr**

| product | reaction energy (kcal/mol) | barrier (kcal/mol) | kind |
|---|---|---|---|
| CB(C)COCBr.[H][H] | 1.5 | 28.9 |  |